Loss of hydrogen sulfide, calculated (gas phase, no zero-point energy; closed-shell steps only; ±3 kJ/mol)

barrier in kJ/mol
CN=C=C(C)C(O)(S)Cl>>CN=C=C(C)C(=O)Cl.S  157
NC/C(CCNO)=C(\O)S>>NCC(=C=O)CCNO.S  233
CCC(S)SN>>C/C=C/SN.S  251
C=C(NCCS)OC>>C=CNC(=C)OC.S  345
C=C(S)C(Cl)CCC>>C=C=C(Cl)CCC.S  376
C=C(S)C(NC)N(C)CO>>C=C=C(NC)N(C)CO.S  398